Isomers by computed energy, kcal/mol (gas phase, no zero-point energy; best shapes found; machine-learned potential, ±0.6 kcal/mol)

| isomer | energy |
|---|---|
| C=C1OC(O)C(=O)S1 | 0 |
| O=C1CO/C(=C\O)S1 | 5 |
| O=C1CO/C(=C/O)S1 | 7 |
| O=C1COC2(CO2)S1 | 16 |
| [O-]c1coc(CO)[s+]1 | 24 |
| O=C=CO[C]SCO | 77 |